[1,3] hydrogen shift, calculated (gas phase, electronic energies; closed-shell steps only; from a machine-learned potential)

(barrier, reaction energy; eV)
[BH3-]/[O+]=C/C=C/B(O)O | BOC/C=C/B(O)O | 0.77 ± 0.02 | -1.52 ± 0.02
CCC(=S)PC(F)=C=S | CC/C(S)=P\C(F)=C=S | 1.40 ± 0.03 | 0.01 ± 0.03
CC#CN(CS)C(C)C | CC#C[NH+](C[S-])C(C)C | 1.48 ± 0.03 | 1.20 ± 0.03
NC(=S)C1C=C1 | N=C(S)C1C=C1 | 1.70 ± 0.02 | 0.51 ± 0.02
C[C@H]1C[C@@]1(C)NC(O)=C=S | C[C@H]1C[C@@]1(C)/N=C(\O)C=S | 1.77 ± 0.09 | -0.93 ± 0.03
[BH3-]N(CO)[N+]#N | BN(CO)[NH+]=[N-] | 1.93 ± 0.02 | -0.37 ± 0.02
CC1=C=NC(CN)=C(S)N1 | CC1=C=NC(CN)=C([S-])[NH2+]1 | 1.96 ± 0.03 | 1.17 ± 0.09
COC1(NN)C=CC=N1 | COC1([N-]N)C=CC=[NH+]1 | 2.05 ± 0.03 | 1.45 ± 0.09
NNC(=O)C(Cl)=C=O | N/N=C(/O)C(Cl)=C=O | 2.23 ± 0.02 | 0.73 ± 0.02
C/C=C(/O)C(C)(C)CF | CCC(=O)C(C)(C)CF | 2.34 ± 0.03 | -0.68 ± 0.03
CSC(F)C(C)=S | CS/C(F)=C(/C)S | 2.49 ± 0.02 | 0.05 ± 0.02
NC(O)=C=NCF | N/C(O)=C/N=C/F | 2.60 ± 0.03 | -1.34 ± 0.02
CC1(C)SN[SiH2]C1=S | CC1(C)SN[SiH]=C1S | 2.63 ± 0.03 | 1.17 ± 0.02
CC(C)=C(O)CC(=N)NN | CC(C)=C(O)/C=C(/N)NN | 2.76 ± 0.03 | 0.38 ± 0.03
CCB(C)NC | C=[NH+][BH-](C)CC | 2.76 ± 0.02 | 1.66 ± 0.02
NN1CNCOCC1=O | NN1CNCOC=C1O | 2.87 ± 0.03 | 1.05 ± 0.03
O=C1CC[BH-]2C[S+]21 | OC1=CC[BH-]2C[S+]21 | 3.07 ± 0.02 | 0.67 ± 0.02
CC(=O)/C=C(\[O-])CCCl | C=C([O-])CC(=O)CCCl | 3.21 ± 0.03 | 0.82 ± 0.03
C/C=C(\CCC)NC | C/C=C(\[CH-]CC)[NH2+]C | 3.23 ± 0.02 | 2.67 ± 0.02
NC[C@H]1SCO[C@@]1(N)CF | NC[C@H]1SCO[C@@]1([NH3+])[CH-]F | 3.24 ± 0.03 | 3.01 ± 0.03
C=C=C1SC1C(=O)N/C=C/C | C=C=C1SC1C(=O)/N=C/CC | 3.29 ± 0.03 | 0.40 ± 0.03
CC1=C=C(C)C(N)=C([SiH3])O1 | CC1=C=C(C)C(=N)C([SiH3])O1 | 3.49 ± 0.03 | 0.32 ± 0.03
CC#COC/C(=N\O)OC | CC#COCC(N=O)OC | 3.59 ± 0.03 | 0.94 ± 0.03
C=C(C)CC#COCOC | C=C(C)C=C=COCOC | 3.81 ± 0.02 | -0.45 ± 0.02